Lowest calculated barriers found (gas phase, electronic energies; products apart, ions in contact; closed-shell steps only; from a machine-learned potential)

{"reactant": "CCC(C)(C)OC(O)(S)Br", "reactions_kcal_mol": [{"product": "Br.CCC(C)(C)OC(=O)S", "barrier": 11, "reaction_energy": -13, "error": 1, "type": "loss of hydrogen bromide"}, {"product": "CCC(C)(C)O.OC(=S)Br", "barrier": 37, "reaction_energy": 6, "error": 1}, {"product": "CCC(C)(C)OC(=O)Br.S", "barrier": 40, "reaction_energy": -9, "error": 1, "type": "loss of hydrogen sulfide"}, {"product": "CCC(C)(C)O.O=C(S)Br", "barrier": 42, "reaction_energy": -3, "error": 1}, {"product": "CCC(C)(C)OC(=S)Br.O", "barrier": 45, "reaction_energy": 4, "error": 1, "type": "loss of water"}]}


{"reactant": "C=C=NC(=C)C(=C)SC", "reactions_kcal_mol": [{"product": "C=C=C(CCC#N)SC", "barrier": 32, "reaction_energy": -17, "error": 1, "type": "[3,3] sigmatropic shift"}, {"product": "C=C1CC(C(=C)SC)=N1", "barrier": 35, "reaction_energy": -5, "error": 1, "type": "ring closure (ring of 4)"}, {"product": "C#CC(=C)SC.CC#N", "barrier": 52, "reaction_energy": 7, "error": 1}]}


{"reactant": "CSCC(=N)[O-]", "reactions_kcal_mol": [{"product": "[CH2-]SCC(N)=O", "barrier": 20, "reaction_energy": 20, "error": 1, "type": "[1,5] hydrogen shift"}, {"product": "CSC.N#C[O-]", "barrier": 41, "reaction_energy": -7, "error": 1}, {"product": "CS/C=C(/N)[O-]", "barrier": 48, "reaction_energy": 8, "error": 1, "type": "[1,3] hydrogen shift"}, {"product": "CS/C=C(\\[NH-])O", "barrier": 49, "reaction_energy": 18, "error": 1, "type": "[1,3] hydrogen shift"}, {"product": "C[S-].O=C1CN1", "barrier": 54, "reaction_energy": 34, "error": 1}, {"product": "CNC(=O)C[S-]", "barrier": 62, "reaction_energy": -13, "error": 1, "type": "[1,4] shift of a group"}, {"product": "C=C([O-])NSC", "barrier": 68, "reaction_energy": 22, "error": 2, "type": "[1,3] shift of a group"}]}


{"reactant": "C=C(C)SC(C)F", "reactions_kcal_mol": [{"product": "C=CF.CC(C)=S", "barrier": 49, "reaction_energy": 20, "error": 1}, {"product": "C=CSC(=C)C.F", "barrier": 56, "reaction_energy": 14, "error": 1, "type": "loss of hydrogen fluoride"}, {"product": "CC(=S)CC(C)F", "barrier": 68, "reaction_energy": -8, "error": 2, "type": "[1,3] shift of a group"}, {"product": "C[CH-]/[S+]=C(/C)CF", "barrier": 72, "reaction_energy": 32, "error": 1, "type": "[1,4] shift of a group"}, {"product": "C=C(C)S.C=CF", "barrier": 72, "reaction_energy": 24, "error": 2}, {"product": "C=C(C)F.CC=S", "barrier": 76, "reaction_energy": 19, "error": 1}]}


{"reactant": "O=C1CN=C(F)C1=S", "reactions_kcal_mol": [{"product": "C=N/C(F)=C1/SC1=O", "barrier": 42, "reaction_energy": 29, "error": 1, "type": "[1,5] shift of a group"}, {"product": "O=C1C=[NH+]C(F)=C1[S-]", "barrier": 69, "reaction_energy": 25, "error": 2, "type": "[1,2] hydrogen shift"}, {"product": "[O-]C1C=[N+]=C(F)C1=S", "barrier": 74, "reaction_energy": 68, "error": 2, "type": "[1,2] hydrogen shift"}, {"product": "OC1=CN=C(F)C1=S", "barrier": 82, "reaction_energy": 9, "error": 1, "type": "[1,3] hydrogen shift"}, {"product": "O=C1C=N[C@]2(F)S[C@H]12", "barrier": 83, "reaction_energy": 7, "error": 2}]}


{"reactant": "ON1[C@H](F)CC[C@H]1C=S", "reactions_kcal_mol": [{"product": "F[C@@H]1CC[C@H]2[C@H](S)ON21", "barrier": 44, "reaction_energy": 8, "error": 1}, {"product": "O=NC(F)CC/C=C\\S", "barrier": 45, "reaction_energy": 22, "error": 1}, {"product": "FC1CCC=N1.OC=S", "barrier": 47, "reaction_energy": -25, "error": 1}, {"product": "O=NC(F)CC/C=C/S", "barrier": 48, "reaction_energy": 22, "error": 1}, {"product": "FC1CCC(C=S)=N1.O", "barrier": 62, "reaction_energy": -28, "error": 1, "type": "loss of water"}, {"product": "FC1CCC(C=S)=[NH+]1.[OH-]", "barrier": 63, "reaction_energy": 15, "error": 1, "type": "loss of hydroxide"}, {"product": "FC1=NC(C=S)CC1.O", "barrier": 64, "reaction_energy": -27, "error": 1, "type": "loss of water"}, {"product": "ON1/C(=C/S)CCC1F", "barrier": 67, "reaction_energy": -3, "error": 1, "type": "[1,3] hydrogen shift"}, {"product": "F.ON1C=CCC1C=S", "barrier": 68, "reaction_energy": 17, "error": 1, "type": "loss of hydrogen fluoride"}]}


{"reactant": "CC1=C(N)NC=CN1C", "reactions_kcal_mol": [{"product": "CC1=C(N)[N-]C=C[NH+]1C", "barrier": 47, "reaction_energy": 23, "error": 1, "type": "hydrogen shift"}, {"product": "CC1=C([NH-])[NH2+]C=CN1C", "barrier": 53, "reaction_energy": 39, "error": 1, "type": "[1,3] hydrogen shift"}, {"product": "CC1=C([NH3+])[N-]C=CN1C", "barrier": 54, "reaction_energy": 44, "error": 1, "type": "[1,3] hydrogen shift"}, {"product": "CC1C(=N)NC=CN1C", "barrier": 57, "reaction_energy": -12, "error": 1, "type": "[1,3] hydrogen shift"}, {"product": "C/N=C/C=N.CC#CN", "barrier": 83, "reaction_energy": 46, "error": 1, "type": "retro-[4+2] cycloaddition"}, {"product": "C=C1N(C)C[C@H]2N[C@@]12N", "barrier": 91, "reaction_energy": 9, "error": 1}]}


{"reactant": "CO[C@]1(Br)[C@H](C)CON1CCl", "reactions_kcal_mol": [{"product": "CO[C@@](Br)(/N=C\\Cl)[C@H](C)CO", "barrier": 56, "reaction_energy": -24, "error": 2}, {"product": "C=O.CC1CO[NH+](CCl)[C-]1Br", "barrier": 84, "reaction_energy": 71, "error": 1, "type": "loss of formaldehyde"}]}